Calculated barriers (electronic energies, gas phase; closed-shell steps only)

reaction, barrier (kJ/mol)
CCC1=CSCO1 -> CCC1[C]SCO1 | 242 ± 2
CCC1=CSCO1 -> CCC1(C=S)CO1 | 270 ± 2
CCC1=CSCO1 -> CCC1C=[S+][CH-]O1 | 286 ± 2
CCC1=CSCO1 -> CC=C=CSCO | 356 ± 2
O=C(COc1ccccc1)C(=O)CC1CO1 -> O=CCCC(=O)C(=O)COc1ccccc1 | 273 ± 9
CC(=O)OCC(=O)C(=O)CC(F)F -> C=C1OCC(O)(C(=O)CC(F)F)O1 | 232 ± 4
CC(=O)OCC(=O)C(=O)CC(F)F -> CC(=O)OCC(=O)C(=O)/C=C\F.F | 301 ± 4
CC(=O)OCC(=O)C(=O)CC(F)F -> CC(=O)OCC(=O)/C(O)=C\C(F)F | 307 ± 4
CC(=O)OCC(=O)C(=O)CC(F)F -> C=C=O.O=C(CO)C(=O)CC(F)F | 314 ± 4
CC(=O)OCC(=O)C(=O)CC(F)F -> C=C(F)F.CC(=O)OCC(=O)C=O | 341 ± 4
CC(=O)OCC(=O)C(=O)CC(F)F -> C[C]O.O=CC(=O)C(=O)CC(F)F | 431 ± 4
C/C=C(\OC)SC(F)BN -> C/C=C1/S[BH-](N)C(F)[O+]1C | 213 ± 3
C/C=C(\OC)SC(F)BN -> CCC(=S)OC.N/B=C/F | 273 ± 3
C/C=C(\OC)SC(F)BN -> CC(C)C(=O)SC(F)BN | 304 ± 3
C/C=C(\OC)SC(F)BN -> C/C=C(/F)OC.NBC=S | 311 ± 3
C=C1N=C[Si]1(N)O -> C=C/N=C\[Si](N)=O | 217 ± 2
C=C1N=C[Si]1(N)O -> C=NC(=C)[Si](N)=O | 219 ± 2
C=C1N=C[Si]1(N)O -> C=NC(=C)[Si](=N)O | 291 ± 2
C=C1N=C[Si]1(N)O -> C=C1[NH+]=C[Si]1(N)[O-] | 336 ± 2
C=C1N=C[Si]1(N)O -> N[Si@@]1(O)[C@H]2C[C]N21 | 387 ± 3
CSCC(=O)C(=O)COC(F)(F)F -> C=C(O)C(=O)COC(F)(F)F.C=S | 188 ± 4
CSCC(=O)C(=O)COC(F)(F)F -> CSCC(=O)/C(O)=C\OC(F)(F)F | 302 ± 4
CSCC(=O)C(=O)COC(F)(F)F -> C[S+]1[CH-]C1(O)C(=O)COC(F)(F)F | 317 ± 4
CSCC(=O)C(=O)COC(F)(F)F -> O=C1CSCC1(O)COC(F)(F)F | 340 ± 4